[R]C(C)([OH2+])C(C)(C)O (loss of water): computed barriers against R (gas phase, no zero-point energy; lowest routes found; ±0.6 kcal/mol)

R = cyclopropyl: CC(C)(O)C(C)([OH2+])C1CC1 → CC1(C)[OH+]C1(C)C1CC1.O

barrier, kcal/mol
CC(C)(O)C(C)([OH2+])C#N → CC1(C)[OH+]C1(C)C#N.O: 18
CC([OH2+])C(C)(C)O → CC1[OH+]C1(C)C.O: 20
CC(C)(O)C(C)([OH2+])C1CC1 → CC1(C)[OH+]C1(C)C1CC1.O: 22
CC(C)(O)C(C)([OH2+])[SiH3] → CC1(C)[OH+]C1(C)[SiH3].O: 22
CC(C)(O)C(C)([OH2+])C(F)F → CC1(C)[OH+]C1(C)C(F)F.O: 24
CC(C)(O)C(C)([OH2+])C(F)(F)F → CC1(C)[OH+]C1(C)C(F)(F)F.O: 25